Isomers, calculated energies in kJ/mol (gas phase, no zero-point energy; best shapes found; ±3 kJ/mol)

| isomer | energy |
|---|---|
| CSC(N)CCC(C)=O | 0 |
| CSC(N)C/C=C(/C)O | 50 |
| C=C(O)CCC(N)SC | 54 |
| C[NH2+]C([S-])CCC(C)=O | 94 |